Computed activation energies (electronic energies, gas phase; relative to separate molecules; closed-shell steps only)

reaction, barrier (kcal/mol)
O=CC(=O)O.PSC1=NCC1 >> O=C(O)C(O)N1CC=C1SP  29.2 ± 0.8
O=CC(=O)O.PSC1=NCC1 >> O=C(O)COC1(SP)CC=N1  40.4 ± 0.8
O=CC(=O)O.PSC1=NCC1 >> O=CC(O)OPSC1=NCC1  51.7 ± 0.8
O=CC(=O)O.PSC1=NCC1 >> O=CC=O.OPSC1=NCC1  63.3 ± 0.8
O=CC(=O)O.PSC1=NCC1 >> O=CO.O=CPSC1=NCC1  65.2 ± 0.8
C=C(C#N)NC.CCCO[SiH3] >> CCCO[SiH2]N=C=C(C)NC  49.0 ± 0.8
C=C(C#N)NC.CCCO[SiH3] >> CCCO[SiH2]CC(=C=N)NC  49.6 ± 0.8
C=C(C#N)NC.CCCO[SiH3] >> C=C([C]N[SiH2]OCCC)NC  52.1 ± 0.8
C=C(C#N)NC.CCCO[SiH3] >> CNC(=C=N)CC(C)CO[SiH3]  83.5 ± 0.8
C=CCC(=C)C(=C=O)COC >> C=CCC1=C(COC)C(=O)C1  29.0 ± 0.5
C=CCC(=C)C(=C=O)COC >> C=C1CCCC(=O)/C1=C\OC  50.0 ± 0.5
C=CCC(=C)C(=C=O)COC >> COCC(=C=O)[C@]12CC[C@H]1C2  63.0 ± 2.0
C=CCC(=C)C(=C=O)COC >> C=CC/C(C)=C1\COCC1=O  69.7 ± 2.1
CNC(NCN)(OC)OC >> CN.COC(=NCN)OC  55.5 ± 0.7
CNC(NCN)(OC)OC >> C=NC(NC)(OC)OC.N  57.6 ± 0.7
CNC(NCN)(OC)OC >> CN=C(OC)OC.NCN  58.4 ± 0.7
CNC(NCN)(OC)OC >> C=N.CNC(N)(OC)OC  60.5 ± 0.7
C#CPC.CC(N)COP >> C=C(NC(C)COP)PC  73.3 ± 0.7
CC(C(=O)F)C1=CCC1 >> C=CC(=C)C(C)C(=O)F  36.5 ± 0.7
CC(C(=O)F)C1=CCC1 >> CC(=C=O)C1=CCC1.F  62.3 ± 0.6
CC(C(=O)F)C1=CCC1 >> C[C@]1(C(=O)F)[C@H]2CC[C@H]21  63.1 ± 0.6
CC(C(=O)F)C1=CCC1 >> CC1=C2CC[C@H]2O[C@H]1F  71.0 ± 0.6
CC(C(=O)F)C1=CCC1 >> C[C@H]1[C@]2(C=CC2)[C@@]1(O)F  74.0 ± 0.8
CC(C(=O)F)C1=CCC1 >> C/C(C1=CCC1)=C(/O)F  80.5 ± 0.6
CC(C(=O)F)C1=CCC1 >> C[C@H]1C2=CC[C@H]2[C@]1(O)F  88.7 ± 0.6